Hydrogen transfer between molecules, calculated (electronic energies, gas phase; relative to the pair in contact; products in contact; machine-learned potential, ±0.8 kcal/mol)

(reaction energy, barrier; kcal/mol)
C=CCS(=O)(=O)Cl.C=[N+]([O-])[O-] | C=CC=S(=O)([O-])Cl.C=[N+]([O-])O | 0 | 7
C=CCS(=O)(=O)Cl.C=[N+]([O-])[O-] | C[N+](=O)[O-].[CH-]=CCS(=O)(=O)Cl | 35 | 37
C=CCS(=O)(=O)Cl.C=[N+]([O-])[O-] | C=[C-]CS(=O)(=O)Cl.C[N+](=O)[O-] | 32 | 36
C=[N+]([O-])[O-].COC/C=C/CCl | COC/C=[C-]/CCl.C[N+](=O)[O-] | 32 | 33